Isomers by computed energy, kcal/mol (gas phase, electronic energies; best shapes found; from a machine-learned potential, ±0.6 kcal/mol)

| isomer | energy |
|---|---|
| C=C=CC(=S)C(=C)F | 0.0 |
| C#C/C=C1\CC1(F)S | 26.1 |
| C=C=C[C@@]12C[C@]1(F)S2 | 33.2 |

| isomer | energy |
|---|---|
| CC[C@@H](C)C[C@H](O)COC=O | 0.0 |
| CC[C@@]1(C)C[C@H](O)CO[C@@H]1O | 0.3 |
| CC[C@](C)(C=O)C[C@H](O)CO | 7.2 |
| CCC(C)(C)C(O)OCC=O | 12.6 |
| CC[C@@](C)(CC=O)[C@@H](O)OC | 13.2 |

| isomer | energy |
|---|---|
| CC[SiH2]O/N=C(\C)F | 0.0 |
| CC[SiH2]/[N+]([O-])=C(\C)F | 25.6 |
| CC[SiH2]C(C)(F)N=O | 41.4 |

| isomer | energy |
|---|---|
| C#C/C(=C\N)C(C)(C#C)N=N | 0.0 |
| C#C/C(C)=N\NC=C=C=CN | 2.2 |
| C#CC(C)(N=N)C(=C=C)C=N | 2.3 |

| isomer | energy |
|---|---|
| CC1=NO[SiH2]C(C)CC1 | 0.0 |
| CC([SiH3])CCC1=NOC1 | 58.8 |
| C=C(CCC(C)[SiH3])N=O | 59.8 |

| isomer | energy |
|---|---|
| C=C(C)C(Cl)(CO)SCC | 0.0 |
| C=C(C)C(C)(COC)SCl | 12.3 |
| C=C(C)C(Cl)(COC)SC | 12.8 |